Loss of carbon monoxide: 6 computed examples (electronic energies, gas phase; products apart; closed-shell steps only; machine-learned potential)

(reaction energy, barrier; kcal/mol)
CC(C=O)/C(C=O)=C/Cl>>C/C=C(/C=O)CCl.[C-]#[O+]  -3.7 ± 0.6  47.6 ± 0.6
O=C(Br)CP>>PCBr.[C-]#[O+]  12.5 ± 0.4  77.4 ± 2.1
CC(C)(CF)CC=O>>CC(C)(C)CF.[C-]#[O+]  -2.1 ± 0.6  87.3 ± 0.6
C#CC(N)C=O>>C=C=CN.[C-]#[O+]  -3.8 ± 0.4  43.4 ± 0.4
CC1=NC(C)C(=C=O)C1>>CC1=CCC(C)=N1.[C-]#[O+]  -4.6 ± 0.6  70.0 ± 0.6
N#CC=[N+]=C=C[O-]>>[C-]#[N+]CC#N.[C-]#[O+]  -21.6 ± 0.5  28.9 ± 0.5